Addition: 10 computed examples (electronic energies, gas phase; relative to separate molecules; closed-shell steps only; from a machine-learned potential)

(barrier, reaction energy; kJ/mol)
Br.c1ccc(-c2ccccn2)cc1>>BrC1(c2ccccn2)C=CCC=C1  151 ± 4  72 ± 4
C=COC.OB(O)c1ccccn1>>C=COCC1C=CCC(B(O)O)=N1  305 ± 4  35 ± 4
Br.CS(=O)(=O)c1ccccn1>>CS(=O)(=O)C1=CC(Br)CC=N1  202 ± 3  43 ± 4
CC(=O)Oc1ccccn1.c1ccoc1>>CC(=O)O[C@@H]1C=C[C@@H](c2ccco2)C=N1  242 ± 5  34 ± 4
COCc1ccccn1.Cl>>COCC1=CC=CC(Cl)N1  50 ± 3  18 ± 3
C=C(C)c1ccccn1.S>>CC(C)(S)c1ccccn1  174 ± 3  -82 ± 3
C#CC(O)O.C[C@@H]1N[C@@]1(O)F>>C=C(O[C@@]1(F)N[C@H]1C)C(O)O  212 ± 3  -141 ± 3
BC.FCc1ccccn1>>CBC1C=CCN=C1CF  131 ± 3  -12 ± 3
Br.Fc1ccc(-c2ccccn2)cc1>>FC1(Br)C=CC(c2ccccn2)=CC1  178 ± 4  48 ± 4
C#[N+][O-].N#CCc1ccccn1>>N#CCC1=[N+]=CC(/C=N\[O-])C=C1  105 ± 4  101 ± 9